[1,3] hydrogen shift, calculated (electronic energies, gas phase; closed-shell steps only)

(barrier, reaction energy; kJ/mol)
- CC1=N[C@@H](C)[C@@H](F)O1 → C=C1N[C@@H](C)[C@@H](F)O1: 323 ± 2, 64 ± 2
- CCC(=C=S)C(C)=O → C=C(O)C(=C=S)CC: 288 ± 2, 65 ± 2
- CC/C=C(\N)C(C)C → CC/C=C(\[NH3+])[C-](C)C: 328 ± 2, 284 ± 2
- CC(=O)OCC(=O)N=[N+]=[N-] → CC(=O)O/C=C(/O)N=[N+]=[N-]: 306 ± 3, 98 ± 3
- CS(=O)(=O)CC(=O)N=[N+]=[N-] → C=S(=O)(O)CC(=O)N=[N+]=[N-]: 274 ± 3, 186 ± 3
- CC[SiH2]C(C)=O → C=C(O)[SiH2]CC: 278 ± 2, 27 ± 2
- C=C(OC)C1COCC1=O → C=C(OC)C1COC=C1O: 334 ± 2, 53 ± 2
- C[C@@H]1C=N[Si@H](C)N=C1O → CC1=C(O)N[SiH](C)N=C1: 317 ± 3, 8 ± 3
- CS(=O)CC(=O)N=[N+]=[N-] → [CH2-][S+](O)CC(=O)N=[N+]=[N-]: 221 ± 3, 120 ± 3
- OC1=NOC(Cl)(Cl)OC1 → O=C1COC(Cl)(Cl)ON1: 175 ± 3, -16 ± 3
- CS(=O)(=O)n1ccnn1 → C=S(=O)(O)n1ccnn1: 287 ± 3, 186 ± 3
- C=[N+]=C=C(C)[O-] → C=N[C]C(=C)O: 275 ± 2, 52 ± 2
- CC(=O)[C@@H](C)[C@@H](Cl)CN → CC(=O)C(C)[C-](Cl)C[NH3+]: 272 ± 3, 252 ± 3
- C#CC(O)=C=C(C)C → C#CC(=O)C=C(C)C: 190 ± 1, -102 ± 1
- C1CC2OC(=N1)CSS2 → C1=C2NCCC(O2)SS1: 299 ± 3, 50 ± 3
- NC#CC=O → NC=C=C=O: 309 ± 2, -60 ± 2
- CC(C)CC(=O)N=[N+]=[N-] → CC(C)/C=C(\O)N=[N+]=[N-]: 325 ± 3, 94 ± 3
- CC1(C)CC1(N)C1OC(=N)O1 → CC1(C)CC1([NH3+])[C-]1OC(=N)O1: 302 ± 3, 288 ± 3
- CNC(C)C(N)=S → CNC(C)C(=N)S: 173 ± 2, 50 ± 2
- N#COC1=NC(=O)CC1 → N#COC1=NC(O)=CC1: 326 ± 3, 59 ± 3
- CNC(=O)/C=C(\C)Br → CNC(O)=C=C(C)Br: 282 ± 2, 155 ± 2
- N=N/C=N/OCCCl → NN=C=NOCCCl: 263 ± 2, 47 ± 2
- COCC(=O)CBr → COC/C(O)=C\Br: 285 ± 2, 38 ± 2
- C/C=C(\F)C(C)(N)C(C)=O → C=C(O)C(C)(N)/C(F)=C/C: 300 ± 3, 46 ± 3
- CN/C=N/C1=CC1 → C/N=C/NC1=CC1: 196 ± 2, 8 ± 2